[1,3] hydrogen shift, calculated reaction energy (gas phase, electronic energies; closed-shell steps only; from a machine-learned potential)

reaction energy in kcal/mol
C/C(C=O)=C\N=O>>CC(=C=NO)C=O  0 ± 2
NB1NCCCC1=O>>NB1NCCC=C1O  6 ± 1
CC(C)C(N)CC=O>>CC(C)C(N)/C=C/O  8 ± 1
O=C1CBC(CCl)=C1F>>OC1=CBC(CCl)=C1F  16 ± 1
CC(=C=CS)SN=O>>C/C(=C/C=S)SN=O  -17 ± 1
CC(=O)OCC(N)S(C)(=O)=O>>CC(=O)OCC(N)=S(C)(=O)O  46 ± 1